Easiest reactions found, calculated (electronic energies, gas phase; reactants and products apart; closed-shell steps only; machine-learned potential, ±0.6 kcal/mol)

{
  "reactant": "C=C(C)O[C@H]1N[C@H]1N",
  "reactions_kcal_mol": [
    {
      "product": "CC(=O)CC(N)C=N",
      "barrier": 36,
      "reaction_energy": -32
    },
    {
      "product": "C=C(C)O.N=CC=N",
      "barrier": 42,
      "reaction_energy": -1
    },
    {
      "product": "C=C(C)OC1C=N1.N",
      "barrier": 57,
      "reaction_energy": 26,
      "type": "loss of ammonia"
    },
    {
      "product": "C=C(C)NC(N)C=O",
      "barrier": 61,
      "reaction_energy": -25
    },
    {
      "product": "C=C(C)OC(N)C=N",
      "barrier": 63,
      "reaction_energy": -16
    },
    {
      "product": "C[C@H]1CN[C@@H]2N[C@@H]2O1",
      "barrier": 84,
      "reaction_energy": -7
    }
  ]
}

{
  "reactant": "CCC(S)CO.N#CC1(O)CC1",
  "reactions_kcal_mol": [
    {
      "product": "CCC(CO)SC(=N)C1(O)CC1",
      "barrier": 46,
      "reaction_energy": -10,
      "type": "addition"
    },
    {
      "product": "CCC(S)COC(=N)C1(O)CC1",
      "barrier": 53,
      "reaction_energy": -16,
      "type": "addition"
    }
  ]
}

{
  "reactant": "CCC/C(C)=C(/N)CC",
  "reactions_kcal_mol": [
    {
      "product": "CCCC(C)C(=N)CC",
      "barrier": 75,
      "reaction_energy": -3
    }
  ]
}